[2+2] cycloaddition, calculated (gas phase, no zero-point energy; relative to separate molecules; closed-shell steps only)

(reaction energy, barrier; kcal/mol)
- C=C/C=C\C.C=P(C)(C)C → C/C=C\C1CP(C)(C)(C)C1: -4.5 ± 0.7, 36.9 ± 0.7
- C#N.C=C/C=C/N(C)C → CN(C)/C=C/C1C=NC1: 5.1 ± 0.7, 70.7 ± 2.1
- C=C/C=C/C(F)(F)F.C=COC → C=C[C@@H]1C[C@H](OC)[C@H]1C(F)(F)F: -19.6 ± 0.8, 62.4 ± 0.9
- C/C=C\F.C=P(C)(C)C → CC1CP(C)(C)(C)C1F: -9.7 ± 0.6, 37.0 ± 0.7
- C#N.C/C=C\C → C[C@@H]1C=N[C@@H]1C: -1.0 ± 0.4, 65.8 ± 2.0
- C=C/C=C/Br.C=P(C)(C)C → CP1(C)(C)CC(/C=C/Br)C1: -6.8 ± 0.7, 30.4 ± 0.8
- C=C(C)C(F)(F)F.O=CO → C[C@@]1(C(F)(F)F)CO[C@H]1O: 7.4 ± 0.7, 59.2 ± 0.7
- C=C(C)C#N.O=CO → C[C@@]1(C#N)C[C@@H](O)O1: 8.3 ± 0.6, 60.3 ± 0.6
- C=CC.C=P(C)(C)C → CC1CCP1(C)(C)C: -8.3 ± 0.6, 33.5 ± 0.6
- C=C(C)S.O=CO → C[C@@]1(S)C[C@@H](O)O1: 5.0 ± 0.5, 49.2 ± 0.5
- C/C=C/CO.C=CO → C[C@@H]1C[C@H](O)[C@H]1CO: -21.0 ± 0.3, 69.6 ± 0.3
- C/C=C\C#N.C=COC → CO[C@@H]1C[C@H](C)[C@@H]1C#N: -18.2 ± 0.6, 39.1 ± 2.1